Calculated reaction energies (electronic energies, gas phase; reactants and products apart; closed-shell steps only)

# CC(Cl)C1=C=CSCC1

| product | reaction energy (eV) | kind |
|---|---|---|
| C#CC(=C)C(C)Cl.C=S | 1.30 ± 0.03 | retro-[4+2] cycloaddition |
| C=C.CC(Cl)C#CC=S | 1.29 ± 0.03 | retro-[4+2] cycloaddition |
| C#C[C@H](CC=S)[C@H](C)Cl | 0.14 ± 0.03 |  |
| C#C/C(=C\CS)C(C)Cl | 0.05 ± 0.03 |  |
| C=C=C(CC=S)C(C)Cl | 0.04 ± 0.03 |  |
| CC1=CSCC/C1=C\Cl | -1.56 ± 0.03 | [1,3] shift of a group |

# C=C(O)C1=NC=C(C)C1=C

| product | reaction energy (eV) | kind |
|---|---|---|
| CC1=C2CCC(O)=C2N=C1 | -0.72 ± 0.03 | ring closure (ring of 5) |
| C=C(O)C1=C2CC2(C)C=N1 | 2.00 ± 0.03 | ring closure (ring of 3) |
| C=C1[OH+]Cc2c(C)c[n-]c21 | 2.37 ± 0.03 | ring closure (ring of 5) |
| C=C(O)C1=C(C)C(=C)C=N1 | 0.03 ± 0.03 | [1,7] hydrogen shift |
| C=C1C(C)=C=N/C1=C(\C)O | 2.53 ± 0.09 | [1,5] hydrogen shift |

# COC#CF

| product | reaction energy (eV) | kind |
|---|---|---|
| C=[O+]/[C-]=C/F | 1.07 ± 0.02 | [1,4] hydrogen shift |
| CC(F)=C=O | -2.16 ± 0.02 | [1,3] shift of a group |

# C#COCN.C1=NPCO1

| product | reaction energy (eV) | kind |
|---|---|---|
| C=N.O=C=CCPNC=O | -1.73 ± 0.03 |  |

# CNOC#CBr.OC1(F)NC1=S

| product | reaction energy (eV) | kind |
|---|---|---|
| CNO/C(=C\Br)OC1(F)NC1=S | -1.97 ± 0.04 | addition |

# C=CC(C)(C)CC(=C)F

| product | reaction energy (eV) | kind |
|---|---|---|
| C=C(F)CCC=C(C)C | -0.13 ± 0.03 | [3,3] sigmatropic shift |
| C=C(C)F.C=CC(=C)C | 0.76 ± 0.03 |  |
| C=C=CC(C)(C)C=C.F | 1.12 ± 0.03 | loss of hydrogen fluoride |
| C#CCC(C)(C)C=C.F | 1.13 ± 0.03 | loss of hydrogen fluoride |
| C=C(F)[C@H]1[C@H](C)C1(C)C | 0.11 ± 0.03 |  |
| CC1(C)C=CC(C)(F)C1 | -0.99 ± 0.03 |  |
| CC1C=C(F)CC1(C)C | -0.77 ± 0.03 |  |

# Fc1noson1Cl.OCC1=CSC1

| product | reaction energy (eV) | kind |
|---|---|---|
| O/C=C1/CS[C@H]1N1OSON(Cl)[C@@H]1F | -0.83 ± 0.04 | addition |

# CC(=N)SC(C)(C)C(C)N

| product | reaction energy (eV) | kind |
|---|---|---|
| CC#N.CC(N)C(C)(C)S | 0.25 ± 0.03 |  |
| C=C(N)SC(C)(C)C(C)N | 0.33 ± 0.03 | [1,3] hydrogen shift |
| C.CC1NC(=N)SC1(C)C | -0.30 ± 0.03 | loss of methane |
| C.CC(N)C(C)(C)SC#N | 0.30 ± 0.03 | loss of methane |
| C=CN.CC(=N)SC(C)C | 0.86 ± 0.03 |  |